Partners for CC(=O)C=O: lowest computed barriers found (gas phase, no zero-point energy; reactants and products apart; closed-shell steps only)

| partner | products | barrier (kJ/mol) | reaction energy (kJ/mol) |
|---|---|---|---|
| hydrogen bromide | CC(O)(Br)C=O | 69 ± 2 | -62 ± 2 |
| hydrazine | CC(=O)C(O)NN | 87 ± 2 | -96 ± 2 |
| boron trifluoride | CC(=O)C(F)OB(F)F | 88 ± 3 | -22 ± 3 |
| hydroxylamine | CC(=O)C(O)NO | 92 ± 2 | -81 ± 2 |
| 2-methoxybutadiene | COC1=CCC(C(C)=O)OC1 | 101 ± 2 | -115 ± 2 |
| hydrogen fluoride | C[C@]1(F)O[C@H]1O | 119 ± 2 | 23 ± 2 |
| ethanol | CCOC(O)C(C)=O | 127 ± 1 | -76 ± 1 |
| pyridine | CC(=O)[C@H]1O[C@H]2C=C[C@@H]1N=C2 | 132 ± 3 | 53 ± 3 |
| methyl vinyl ether | C=C(C=O)OC(C)OC | 137 ± 2 | -47 ± 2 |
| phosphine | CC(=O)C(O)P | 164 ± 2 | -80 ± 2 |
| trimethylphosphine | CC(=O)C(=O)CP(C)C.[H][H] | 333 ± 3 | 21 ± 3 |